Isomers by computed energy, kcal/mol (gas phase, electronic energies; best shapes found; ±0.3 kcal/mol)

| isomer | energy |
|---|---|
| C/C=C\C/C=[O+]\C | 0.0 |
| C/[O+]=C\CC1CC1 | 8.1 |
| C=C[CH+]CCOC | 17.5 |
| C=C=CCC[OH+]C | 18.9 |